Isomers by computed energy, eV (electronic energies, gas phase; best shapes found; ±0.02 eV)

CC/C=C(\[BH2-][NH3+])C=O  0.00
B/C(=C\CC)C(N)O  1.25
[BH2-]=C1[C@@H](O)[NH2+][C@@H]1CC  2.58